Easiest reactions found, calculated (electronic energies, gas phase; reactants and products apart; machine-learned potential)

{
 "reactant": "Br.COC(=O)CSC",
 "reactions_kj_mol": [
  {
   "product": "CO.CSCC(=O)Br",
   "reaction_energy": 51,
   "barrier": 98,
   "error": 2
  },
  {
   "product": "COC(=O)CBr.CS",
   "reaction_energy": 25,
   "barrier": 252,
   "error": 2
  },
  {
   "product": "COC(=O)Br.CSC",
   "reaction_energy": 29,
   "barrier": 277,
   "error": 2
  }
 ]
}

{
 "reactant": "CC(=O)COC(C)=O.c1c[nH]cn1",
 "reactions_kj_mol": [
  {
   "product": "CC(=O)OC[C@@](C)(O)[C@@H]1C=NC=N1",
   "reaction_energy": 1,
   "barrier": 177,
   "error": 4,
   "type": "addition"
  },
  {
   "product": "CC(=O)CO[C@@](C)(O)[C@@H]1C=NC=N1",
   "reaction_energy": 72,
   "barrier": 201,
   "error": 4,
   "type": "addition"
  },
  {
   "product": "CC(=O)COC(C)(O)n1ccnc1",
   "reaction_energy": -3,
   "barrier": 213,
   "error": 4,
   "type": "addition"
  },
  {
   "product": "CC(=O)O[C@@H](C(C)=O)[C@H]1C=NCN1",
   "reaction_energy": 11,
   "barrier": 255,
   "error": 4,
   "type": "addition"
  },
  {
   "product": "C.CC(=O)COC(=O)n1ccnc1",
   "reaction_energy": 0,
   "barrier": 394,
   "error": 4
  }
 ]
}

{
 "reactant": "CSCOC(=O)CC(=O)O",
 "reactions_kj_mol": [
  {
   "product": "C=C(O)OCSC.O=C=O",
   "reaction_energy": 75,
   "barrier": 157,
   "error": 3,
   "type": "loss of carbon dioxide"
  },
  {
   "product": "CSCO/C(O)=C/C(=O)O",
   "reaction_energy": 36,
   "barrier": 290,
   "error": 3,
   "type": "[1,3] hydrogen shift"
  },
  {
   "product": "CSCOC(=O)C=C(O)O",
   "reaction_energy": 68,
   "barrier": 298,
   "error": 3,
   "type": "[1,3] hydrogen shift"
  },
  {
   "product": "CSCO.O=C=CC(=O)O",
   "reaction_energy": 133,
   "barrier": 312,
   "error": 3
  },
  {
   "product": "CSCOC(=O)C=C=O.O",
   "reaction_energy": 128,
   "barrier": 323,
   "error": 3,
   "type": "loss of water"
  },
  {
   "product": "CSCOC(C)=O.O=C=O",
   "reaction_energy": -36,
   "barrier": 325,
   "error": 3,
   "type": "loss of carbon dioxide"
  }
 ]
}

{
 "reactant": "BNN=C(N)N",
 "reactions_kj_mol": [
  {
   "product": "NC(=[NH2+])N1[BH2-]N1",
   "reaction_energy": 66,
   "barrier": 92,
   "error": 2,
   "type": "ring closure (ring of 3)"
  },
  {
   "product": "BN[N-]C(=N)[NH3+]",
   "reaction_energy": 153,
   "barrier": 228,
   "error": 2,
   "type": "[1,3] hydrogen shift"
  }
 ]
}